Substituent effects on [R]CN=C=O with formic acid (addition), computed (gas phase, no zero-point energy; relative to separate molecules; lowest routes found; ±3 kJ/mol)

R = dimethylamino: CN(C)CN=C=O.O=CO → CN(C)C/N=C(/O)OC=O

| R | barrier (kJ/mol) | reaction energy (kJ/mol) |
|---|---|---|
| mercapto | 77 | 20 |
| oxiranyl | 82 | 25 |
| H | 78 | 23 |
| fluoro | 80 | 19 |
| tert-butyl | 79 | 25 |
| formyl | 85 | 27 |
| dimethylamino | 91 | 30 |
| 2-oxopropyl | 82 | 22 |